Calculated reactions (electronic energies, gas phase; relative to separate molecules; closed-shell steps only; machine-learned potential)

{
  "reactant": "N=C(Cl)CS.NCCC1=CC1",
  "reactions_ev": [
    {
      "product": "NC/C=C1/C[C@@H]1[C@](N)(Cl)CS",
      "barrier": 1.39,
      "error": 0.03,
      "type": "addition"
    },
    {
      "product": "NCCC1=C[C@@H]1[C@](N)(Cl)CS",
      "barrier": 1.43,
      "error": 0.03,
      "type": "addition"
    },
    {
      "product": "NCCC1(/N=C(/Cl)CS)CC1",
      "barrier": 1.98,
      "error": 0.03,
      "type": "addition"
    }
  ]
}


{
  "reactant": "C[C@@H](C=O)[C@H]1CS1",
  "reactions_ev": [
    {
      "product": "C[C@H]1C=[O+]C[C@H]1[S-]",
      "barrier": 2.08,
      "error": 0.02,
      "type": "[1,5] shift of a group"
    },
    {
      "product": "C/C(C=O)=C\\CS",
      "barrier": 2.44,
      "error": 0.02
    },
    {
      "product": "CC(C=O)/C=C/S",
      "barrier": 2.49,
      "error": 0.09
    },
    {
      "product": "C=C(S)C(C)C=O",
      "barrier": 2.63,
      "error": 0.09
    },
    {
      "product": "CC(C=O)CC=S",
      "barrier": 3.15,
      "error": 0.09
    }
  ]
}


{
  "reactant": "C=CC(=C)C(C)(OC)C(=S)S",
  "reactions_ev": [
    {
      "product": "C=C[C@@]1(C)SC(=S)[C@]1(C)OC",
      "barrier": 2.02,
      "error": 0.09
    },
    {
      "product": "C=C/C(C)=C(/C)C(=S)S.C=O",
      "barrier": 2.1,
      "error": 0.03,
      "type": "loss of formaldehyde"
    },
    {
      "product": "C=CC(=C)C(=C)C(=S)S.CO",
      "barrier": 2.84,
      "error": 0.03,
      "type": "loss of methanol"
    },
    {
      "product": "C=C[C@@H]1CCO[C@]1(C)C(=S)S",
      "barrier": 3.98,
      "error": 0.03
    },
    {
      "product": "C=C1[C@@H](C)CO[C@@]1(C)C(=S)S",
      "barrier": 4.02,
      "error": 0.03
    }
  ]
}


{
  "reactant": "C#CC(=O)CN.OCO/C=N/O",
  "reactions_ev": [
    {
      "product": "C#C[C@@](O)(CN)[C@H](N=O)OCO",
      "barrier": 1.57,
      "error": 0.04,
      "type": "addition"
    },
    {
      "product": "C=C(OCO/C=N/O)C(=O)CN",
      "barrier": 2.38,
      "error": 0.04,
      "type": "addition"
    },
    {
      "product": "C#C.NCC(=O)OCO/C=N/O",
      "barrier": 2.44,
      "error": 0.04
    }
  ]
}


{
  "reactant": "C=C(C)C(C)=C=C=O",
  "reactions_ev": [
    {
      "product": "CC1=C(C)C(=C=O)C1",
      "barrier": 1.61,
      "error": 0.01,
      "type": "ring closure (ring of 4)"
    }
  ]
}


{
  "reactant": "CPC(C)C(=N)O",
  "reactions_ev": [
    {
      "product": "CPC(C)C(N)=O",
      "barrier": 1.51,
      "error": 0.02,
      "type": "[1,3] hydrogen shift"
    },
    {
      "product": "C/C=C(\\N)O.C=P",
      "barrier": 2.23,
      "error": 0.02
    },
    {
      "product": "CPC(C)C#N.O",
      "barrier": 2.78,
      "error": 0.02,
      "type": "loss of water"
    },
    {
      "product": "CP/C(C)=C(/N)O",
      "barrier": 3.21,
      "error": 0.02,
      "type": "[1,3] hydrogen shift"
    },
    {
      "product": "CCPC.N=C=O",
      "barrier": 3.66,
      "error": 0.02,
      "type": "loss of isocyanic acid"
    }
  ]
}


{
  "reactant": "COC(C)(/C=C1/CO1)CF",
  "reactions_ev": [
    {
      "product": "C/C(=C/C1CO1)CF.C=O",
      "barrier": 2.06,
      "error": 0.03,
      "type": "loss of formaldehyde"
    },
    {
      "product": "C/C(=C\\C1CO1)CF.C=O",
      "barrier": 2.11,
      "error": 0.03,
      "type": "loss of formaldehyde"
    },
    {
      "product": "C=C(CF)OC.C=C1CO1",
      "barrier": 4.32,
      "error": 0.03
    }
  ]
}


{
  "reactant": "C/N=C(\\N)CS.CC(O)(O)CO",
  "reactions_ev": [
    {
      "product": "C/N=C(/CS)OC(C)(O)CO.N",
      "barrier": 1.95,
      "error": 0.04
    }
  ]
}


{
  "reactant": "COC1=C(C)CNB1S",
  "reactions_ev": [
    {
      "product": "CO/C=C(\\C)CNB=S",
      "barrier": 2.7,
      "error": 0.03
    },
    {
      "product": "CSB1NCC(C)=C1O",
      "barrier": 3.19,
      "error": 0.03
    },
    {
      "product": "CO/C=C(\\C)CN=BS",
      "barrier": 3.52,
      "error": 0.03
    }
  ]
}


{
  "reactant": "C=C(F)N=S.S=C1C(Br)=NN2SN12",
  "reactions_ev": [
    {
      "product": "FC1=NSC2(SC1)C(Br)=NN1SN12",
      "barrier": 0.06,
      "error": 0.1,
      "type": "[4+2] cycloaddition"
    },
    {
      "product": "FC1=NSN2N3SN3C(=S)C2(Br)C1",
      "barrier": 0.08,
      "error": 0.1,
      "type": "[4+2] cycloaddition"
    }
  ]
}


{
  "reactant": "O=C=CC1CCO1",
  "reactions_ev": [
    {
      "product": "O=C1C=CCCO1",
      "barrier": 1.49,
      "error": 0.01,
      "type": "[1,3] shift of a group"
    },
    {
      "product": "O=C/C=C\\CC=O",
      "barrier": 2.02,
      "error": 0.01
    },
    {
      "product": "C=CC=C=O.C=O",
      "barrier": 2.34,
      "error": 0.09,
      "type": "retro-[2+2] cycloaddition"
    },
    {
      "product": "O=C=C=CCCO",
      "barrier": 2.45,
      "error": 0.01
    }
  ]
}


{
  "reactant": "CN1[PH]2=CC12CN",
  "reactions_ev": [
    {
      "product": "C/N=C(/C=P)CN",
      "barrier": 1.09,
      "error": 0.02
    },
    {
      "product": "C[N+]1=PC[C-]1CN",
      "barrier": 1.3,
      "error": 0.02
    },
    {
      "product": "C.NCC12C=P1=N2",
      "barrier": 3.25,
      "error": 0.02,
      "type": "loss of methane"
    }
  ]
}